[R]C(C)N (loss of ammonia): computed barriers against R (gas phase, no zero-point energy; products apart; closed-shell steps only; lowest routes found)

R = methylsulfinyl: CC(N)S(C)=O → C=CS(C)=O.N

| R | barrier (kcal/mol) | reaction energy (kcal/mol) |
|---|---|---|
| methoxy | 75.5 ± 0.4 | 18.9 ± 0.4 |
| allyl | 72.7 ± 0.4 | 17.0 ± 0.4 |
| oxiranyl | 76.6 ± 0.4 | 17.6 ± 0.4 |
| tert-butyl | 72.5 ± 0.5 | 15.8 ± 0.5 |
| H | 72.2 ± 0.2 | 16.6 ± 0.2 |
| ethynyl | 73.4 ± 0.3 | 14.7 ± 0.3 |
| methylthio | 73.9 ± 0.3 | 16.5 ± 0.3 |
| methoxymethyl | 70.8 ± 0.4 | 19.4 ± 0.4 |
| methylsulfinyl | 72.1 ± 0.4 | 20.6 ± 0.4 |
| ethyl | 72.4 ± 0.3 | 16.8 ± 0.3 |
| mercapto | 74.3 ± 0.3 | 18.2 ± 0.3 |
| cyanomethyl | 75.3 ± 0.4 | 18.6 ± 0.4 |
| carboxy | 70.4 ± 0.4 | 16.6 ± 0.4 |
| dihydroxyboryl | 74.4 ± 0.4 | 15.8 ± 0.4 |
| dimethylamino | 66.5 ± 0.4 | 13.6 ± 0.4 |
| 2-thienyl | 73.2 ± 0.6 | 14.1 ± 0.6 |
| isopropenyl | 73.5 ± 0.4 | 12.8 ± 0.4 |
| trifluoromethoxy | 78.5 ± 0.6 | 25.4 ± 0.6 |
| carboxymethyl | 71.6 ± 0.5 | 19.7 ± 0.5 |
| methyl | 73.2 ± 0.3 | 17.0 ± 0.3 |
| propynyl | 73.1 ± 0.4 | 14.3 ± 0.4 |
| fluoro | 79.6 ± 0.3 | 27.1 ± 0.3 |
| 2-oxopropyl | 71.5 ± 0.5 | 19.5 ± 0.5 |
| dimethylphosphino | 70.9 ± 0.4 | 15.4 ± 0.4 |
| silyl | 70.5 ± 0.3 | 12.8 ± 0.3 |
| phenyl | 72.8 ± 0.6 | 14.8 ± 0.6 |
| cyano | 74.3 ± 0.3 | 16.3 ± 0.3 |
| trimethylsilyl | 70.2 ± 0.5 | 12.8 ± 0.5 |
| isopropyl | 72.5 ± 0.4 | 16.3 ± 0.4 |
| fluoromethyl | 77.1 ± 0.3 | 19.3 ± 0.3 |